Computed barriers for different R in [R]CC(=O)Cl with hydroxyborane (addition) (gas phase, electronic energies; relative to separate molecules; lowest routes found; ±0.6 kcal/mol)

R = fluoro: BO.O=C(Cl)CF → OBOC(Cl)CF

| R | barrier relative to R = H (kcal/mol) | reaction energy (kcal/mol) |
|---|---|---|
| cyclobutyl | 1 | -44 |
| formyl | 1 | -47 |
| cyanomethyl | 1 | -46 |
| 2-furyl | 1 | -46 |
| ethyl | 1 | -44 |
| phenyl | 0 | -46 |
| bromo | -1 | -48 |
| H | 0 | -44 |
| fluoro | 1 | -49 |
| aminomethyl | 2 | -44 |
(R = H: 18 kcal/mol)